Computed reactions and their energies (electronic energies, gas phase; products apart)

CSNCC(C=[CH2:1])=[CH2:2] → CSNCC1=C[CH2:1][CH2:2]1 (ring closure (ring of 4)): formed C1–C2; energy change 40 ± 2 kJ/mol

CSN[CH2:3]C(C=[CH2:1])=[CH2:2] → CSN[CH:3]1/C(=C\[CH3:1])[CH2:2]1 (rearrangement): broken C3–H4; formed C1–H4, C2–C3; energy change 75 ± 2 kJ/mol

C=C(CNS[CH3:3])[CH:2]=[CH2:1] → C=C1CNS[CH2:3][CH2:1][CH2:2]1 (rearrangement): broken C3–H4; formed C1–C3, C2–H4; energy change -69 ± 2 kJ/mol

C=[C:1]=C(C)[P:2](C)[CH:3]=[NH:4] → C=[CH:1]/C(C)=[P:2]/C.[CH:3]#[N:4] (loss of hydrogen cyanide): broken P2–C3, N4–H5; formed C1–H5; energy change -13 ± 2 kJ/mol

C=[C:1]=C(C)[P:2](C)[CH:3]=[NH:4] → C=[CH:1]/C(C)=[P:2]\C.[CH:3]#[N:4] (loss of hydrogen cyanide): broken P2–C3, N4–H5; formed C1–H5; energy change -13 ± 2 kJ/mol

C=[C:1]=C(P(C)[CH:3]=[NH:4])[CH3:2] → C=[C:1]1C(=[CH2:2])P(C)[CH:3]1[NH2:4] (rearrangement): broken C2–H5; formed C1–C3, N4–H5; energy change -41 ± 2 kJ/mol

CC1=C([O-])C[NH+]=[PH:2]=[CH:1]1 → CC1=C([O-])C[NH+]=[P:2][CH2:1]1 ([1,2] hydrogen shift): broken P2–H3; formed C1–H3; energy change 145 ± 9 kJ/mol

C1[NH+]=[PH]=[CH:2]C([CH3:1])=[C:3]1[O-:4] → C1NP[C@H:2]2C(=[CH2:1])[C@@:3]12[OH:4] (rearrangement): broken C1–H5; formed C2–C3, O4–H5; energy change 153 ± 2 kJ/mol

CC1=C([O-:2])C[NH+]=[PH:1]=C1 → CC1=C([OH:2])CN[P:1]=C1 ([1,5] hydrogen shift): broken P1–H3; formed O2–H3; energy change 10 ± 2 kJ/mol

CO[C:1](C)([OH:2])[O:3][SiH2]N → CO[C:1](C)=[O:2].N[SiH2][OH:3] (fragmentation): broken C1–O3, O2–H4; formed O3–H4; energy change -16 ± 2 kJ/mol

C[O:1][C:2](C)(O[SiH2]N)[OH:3] → C[C:2](O[SiH2]N)=[O:3].C[OH:1] (loss of methanol): broken O1–C2, O3–H4; formed O1–H4; energy change -1 ± 2 kJ/mol

CO[C:1](O[SiH2]N)([CH3:2])[OH:3] → CO[C:1](O[SiH2]N)=[CH2:2].[OH2:3] (loss of water): broken C1–O3, C2–H4; formed O3–H4; energy change 89 ± 2 kJ/mol

CC(O)(O[CH3:1])O[SiH2:2]N → C[C@@]1(O)O[CH2:1][Si@@H:2](N)O1.[H:3][H:4] (loss of hydrogen): broken C1–H3, Si2–H4; formed C1–Si2, H3–H4; energy change 52 ± 2 kJ/mol

CO[C:1](O[SiH2]N)([CH3:2])[OH:3] → CO[C:1](O[SiH2]N)=[O:3].[CH4:2] (loss of methane): broken C1–C2, O3–H4; formed C2–H4; energy change -31 ± 2 kJ/mol